Retro-[2+2] cycloaddition: 6 computed examples (electronic energies, gas phase; products apart; closed-shell steps only; from a machine-learned potential)

reaction energy, barrier in kcal/mol
- O=NCC12CCN1CO2 → C=O.O=NCC1=NCC1: 5 ± 1, 39 ± 1
- C[O+]1[BH2-][C@]2(C)OCO[C@]12C → BOC.CC1=C(C)OCO1: -8 ± 1, 9 ± 1
- CC[C@]1(N)CS[C@@]1(C)Br → C=C(N)CC.CC(=S)Br: 22 ± 1, 65 ± 2
- CCC1CB(C)O1 → C=CCC.CB=O: 3 ± 1, 35 ± 1
- C[C@]12C[C@H]1C(=O)N2C=O → CC1=CC1.O=C=NC=O: 38 ± 1, 65 ± 1
- OCOCC1OCO1 → C=O.O=CCOCO: -1 ± 1, 41 ± 1